Computed reactions and their energies (gas phase, no zero-point energy; reactants and products apart; machine-learned potential, ±0.6 kcal/mol)

{"reactant": "C=C(O)O.N=C=C1CC1", "reactions_kcal_mol": [{"product": "CC(O)(O)C1(C#N)CC1", "reaction_energy": -63.9, "type": "addition"}, {"product": "N[C]C1(CC(=O)O)CC1", "reaction_energy": -36.6, "type": "addition"}, {"product": "C=C1CCC(O)(O)C1=N", "reaction_energy": -68.7}]}

{"reactant": "S=c1occs1", "reactions_kcal_mol": [{"product": "[O-]/C=C\\SC#[S+]", "reaction_energy": 48.9, "type": "ring opening"}, {"product": "S=C1OC[C]S1", "reaction_energy": 45.0, "type": "[1,2] hydrogen shift"}, {"product": "S=CC1OC1=S", "reaction_energy": 38.1, "type": "[1,3] shift of a group"}]}

{"reactant": "CSCCC=N.N=C1C=NCO1", "reactions_kcal_mol": [{"product": "CSCCCNC1N=COC1=N", "reaction_energy": -16.6, "type": "addition"}, {"product": "CSC/C=C\\N.N=C1C=NCO1", "reaction_energy": -0.5}, {"product": "CSCCC1NNC2=CN1CO2", "reaction_energy": 71.9, "type": "[4+2] cycloaddition"}]}